Loss of hydrogen chloride: 12 computed examples (gas phase, no zero-point energy; products apart; closed-shell steps only; ±0.03 eV)

barrier, reaction energy in eV
CCCC(Cl)NOCC | CCC/C=N\OCC.Cl | 1.19 | +0.32
C=C1[C@H](CCl)CN[C@@]1(N)Cl | C=C1C(=N)NCC1CCl.Cl | 2.36 | +0.29
O=C1OC[C@H]1[C@@H](O)Cl | Cl.O=CC1COC1=O | 1.69 | +0.51
C=C(Cl)/C(=C\C)OCC | C=C=C(C=C)OCC.Cl | 2.64 | +1.26
CCC/N=C(/F)Cl | CC1CN=C1F.Cl | 3.90 | +0.86
C=C1CNC(S)(Cl)C1=S | C=C1CNC(=S)C1=S.Cl | 0.65 | -0.06
CCCC(Cl)=C=C(C)F | C=C(F)C#CCCC.Cl | 1.99 | +0.70
CCCC(Cl)=C=C(C)F | CCC=C=C=C(C)F.Cl | 2.50 | +1.03
C[SiH2]C1=CCCC(Cl)N1 | C[SiH2]C1=CCC=CN1.Cl | 1.28 | +0.80
C[C@H]1CC[C@@H]1N1C[C@]1([SiH3])Cl | C[C@H]1CC[C@@H]1N1CC1=[SiH2].Cl | 1.99 | +1.80
CC1(Cl)CCSCC1=O | C=C1CCSCC1=O.Cl | 2.60 | +0.92
C[C@]1(O)C[C@H](Cl)CO1 | CC1(O)C=CCO1.Cl | 2.48 | +0.84